Easiest reactions found, calculated (gas phase, electronic energies; relative to separate molecules; products apart, ions in contact; closed-shell steps only)

**CC(=O)[C@@]1(C)C[C@H](N)[C@@H]1C**

| product | barrier (kcal/mol) | reaction energy (kcal/mol) |
|---|---|---|
| C=C(O)[C@@]1(C)C[C@H](N)[C@@H]1C | 67.7 ± 0.7 | 11.8 ± 0.7 |
| C/C=C\N.C=C(C)C(C)=O | 72.6 ± 2.1 | 16.3 ± 0.7 |


**CC(C)=NC=N.N=CCN(O)Br**

| product | barrier (kcal/mol) | reaction energy (kcal/mol) |
|---|---|---|
| CC(C)/N=C\NC(=N)CN(O)Br | 52.7 ± 0.9 | -25.7 ± 0.8 |


**COCO/C(=C\C=[NH2+])OC**

| product | barrier (kcal/mol) | reaction energy (kcal/mol) |
|---|---|---|
| C=O.COC(=CC=[NH2+])OC | 69.2 ± 0.8 | 13.3 ± 0.7 |


**CC1NC=CO1.S=C1CCOC1**

| product | barrier (kcal/mol) | reaction energy (kcal/mol) |
|---|---|---|
| C[C@@H]1N=C[C@@H]([C@@]2(S)CCOC2)O1 | 13.3 ± 0.8 | -30.4 ± 0.8 |
| C[C@@H]1NC[C@@H](SC2=CCOC2)O1 | 24.6 ± 0.8 | -22.4 ± 0.8 |
| C[C@@H]1N[C@H]2C(=S)COCC[C@H]2O1 | 40.8 ± 0.8 | -29.2 ± 0.8 |


**C=C(O)C1COC(N)=C=C1Br**

| product | barrier (kcal/mol) | reaction energy (kcal/mol) |
|---|---|---|
| C=C(O)C1COC(=N)C=C1Br | 28.4 ± 0.8 | -38.5 ± 0.8 |
| C=C(O)/C=C(\Br)C#CN.C=O | 49.2 ± 0.8 | 22.8 ± 0.8 |
| C=C(O)C(CO)C(Br)=C=C=N | 57.5 ± 0.8 | 6.2 ± 0.8 |
| C=C(O)C(C=O)C(Br)=C=CN | 75.7 ± 0.8 | -6.5 ± 0.8 |


**C=C(P)C/C(=C/C)N=O**

| product | barrier (kcal/mol) | reaction energy (kcal/mol) |
|---|---|---|
| C=C/C(CC(=C)P)=N\O | 24.8 ± 0.6 | -13.6 ± 0.6 |
| C=C1C[C@@H](N=O)[C@H](C)P1 | 42.3 ± 0.7 | -18.1 ± 0.6 |


**CC=C=CC1CO1**

| product | barrier (kcal/mol) | reaction energy (kcal/mol) |
|---|---|---|
| C/C=C1/C=CCO1 | 50.2 ± 2.0 | -40.9 ± 0.3 |
| CC=C=CCC=O | 51.0 ± 2.0 | -21.1 ± 0.3 |
| CC=C=CC(C)=O | 64.0 ± 2.0 | -31.5 ± 0.3 |
| CC#C/C=C/CO | 66.2 ± 0.4 | -14.2 ± 0.3 |
| CC=C=C=CCO | 68.2 ± 0.3 | -3.5 ± 0.3 |
| CC#C/C=C/OC | 78.6 ± 0.3 | -8.7 ± 0.3 |


**C=C(C)C=C=CCCOC**

| product | barrier (kcal/mol) | reaction energy (kcal/mol) |
|---|---|---|
| COCC/C=C1\C=C(C)C1 | 40.3 ± 0.4 | -2.0 ± 0.4 |
| C=C(C)/C=C\C=C\COC | 73.1 ± 0.4 | -11.1 ± 0.4 |


**C=C=C(N)CO.FC1=CCC1Cl**

| product | barrier (kcal/mol) | reaction energy (kcal/mol) |
|---|---|---|
| C=C(C(=N)CO)C1CC=C1F.Cl | 24.9 ± 0.8 | -24.8 ± 0.8 |
| C=C1[C@]2(F)[C@@H](C[C@@H]2Cl)[C@]1(N)CO | 27.7 ± 0.9 | -39.4 ± 0.8 |


**NN1CCC2=CB21**

| product | barrier (kcal/mol) | reaction energy (kcal/mol) |
|---|---|---|
| C#CCCN1BN1 | 48.3 ± 0.5 | -11.2 ± 0.5 |
| NN1BC#CCC1 | 80.1 ± 2.1 | -16.6 ± 0.5 |


**C=CC(Cl)=C=C/C(C)=C/C**

| product | barrier (kcal/mol) | reaction energy (kcal/mol) |
|---|---|---|
| C=C/C(Cl)=C1\C=C(C)C1C | 35.7 ± 0.7 | -8.0 ± 0.7 |


**CCC1(NC)C=CC1**

| product | barrier (kcal/mol) | reaction energy (kcal/mol) |
|---|---|---|
| C=C/C=C(\CC)NC | 26.0 ± 0.6 | -16.6 ± 0.6 |
| C=C/C=C(/CC)NC | 35.0 ± 0.6 | -14.6 ± 0.6 |
| C=N.CCC1=CCC1 | 49.2 ± 0.6 | 16.2 ± 0.6 |